Calculated relative energies of isomers, eV (gas phase, electronic energies; best shapes found; from a machine-learned potential, ±0.03 eV)

isomer,energy
N=N[Si]1(Br)CCOC(=O)O1,0.00
C=C[Si](Br)(N=N)OC(=O)O,0.13
O[C@@]12N=N[Si@@](Br)(CCO1)O2,0.49